Computed reactions, easiest found (electronic energies, gas phase; reactants and products apart; machine-learned potential)

Start: CC1OC1=C=S.CCC(O)(Cl)Br
1. CC[C@@](Cl)(Br)O/C(S)=C1/O[C@@H]1C; barrier 30 ± 1 kcal/mol, energy change -20 ± 1 kcal/mol
2. C[C@@H]1S[C@H](CC[C@@](O)(Cl)Br)C1=O; barrier 44 ± 1 kcal/mol, energy change -70 ± 1 kcal/mol

Start: CC1(S)COCS1
1. CC(=S)COCS; barrier 42 ± 1 kcal/mol, energy change +14 ± 1 kcal/mol
2. C=C(S)COCS; barrier 62 ± 1 kcal/mol, energy change +18 ± 1 kcal/mol
3. C=C1COCS1.S; barrier 62 ± 2 kcal/mol, energy change +20 ± 1 kcal/mol
4. C/C(S)=C/OCS; barrier 65 ± 2 kcal/mol, energy change +15 ± 1 kcal/mol
5. C/C(S)=C\OCS; barrier 66 ± 2 kcal/mol, energy change +15 ± 1 kcal/mol
6. SC1COCSC1; barrier 91 ± 1 kcal/mol, energy change -1 ± 1 kcal/mol

Start: CCCN(C#CCOC)NC
1. C=N.CCCN=C=CCOC; barrier 33 ± 1 kcal/mol, energy change -18 ± 1 kcal/mol

Start: CCC12COC(=C1C)N2
1. CCC1=C(C)C(=N)OC1; barrier 6 ± 2 kcal/mol, energy change -126 ± 2 kcal/mol